Isomers by computed energy, eV (electronic energies, gas phase; best shapes found)

CC1=NCN2C(C)=POC2C1 < C=C1POC2CC(C)=NCN12 < C=NC(C)CC1=NC(=C)PO1 < C=C1POC2C=C(C)[N-]C[NH+]12 < C=[N+]=C(C)CC1[N-]C(=C)PO1
0.00, 0.27 ± 0.03, 0.51 ± 0.03, 2.44 ± 0.03, 2.84 ± 0.09

C[C@@]1(C#N)CC(S)=CO[C@H]1N < C[C@@]1(C#N)C[C@H]2S[C@H]2O[C@H]1N < C[C@@]1(C#N)CC(=S)CO[C@H]1N < C[C@](C#N)(C=N)C[C@H](S)C=O < CC(C#N)(C=N)C/C(S)=C\O ≈ C[C@@]12CC(=S)[C@@H](O[C@H]1N)C2=N
0.00, 0.13 ± 0.03, 0.14 ± 0.03, 0.44 ± 0.03, 0.52 ± 0.03, 0.52 ± 0.03

C1O[C@@H]1[C@@H]1CS1 < SC/C=C1\CO1 < [O-]C1=CC[SH+]C1 < [S-]CCC1=[O+]C1
0.00, 0.45 ± 0.02, 0.78 ± 0.02, 2.37 ± 0.09

C=C1C(CC)=COCC1C < C=C(C)/C(C)=C(\C=O)CC < C=C(C)/C(C)=C(/C=O)CC < C=C(C)C(=C)/C(=C\O)CC < C=C(C)C1=C(CC)C(O)C1 < C=C1C(C)(C)C1(C=O)CC
0.00, 0.18 ± 0.02, 0.26 ± 0.02, 0.52 ± 0.02, 0.76 ± 0.02, 1.03 ± 0.02

CCC1(C(C)(C)C)CC(=O)S1 < CCC(=S)CC(=O)C(C)(C)C < CC(C)(C)[C@@]12CC[C@@](O)(C1)S2 < CCC1(C(C)(C)C)C=C(O)S1
0.00, 0.33 ± 0.03, 0.36 ± 0.03, 1.00 ± 0.03

N#CC(N)/C=C\N=O < N#CC1C=CN(O)N1 < N#C[C@@H]1C[C@@H]2ON2N1
0.00, 0.09 ± 0.02, 0.20 ± 0.02